Isomers by computed energy, kcal/mol (gas phase, no zero-point energy; best shapes found; ±0.7 kcal/mol)

COC1(F)N=C(S)C=C1C < CO/C(F)=N/C1C=C(C)S1 < C/C=C1/SC1/N=C(\F)OC < CC#CC(S)/N=C(\F)OC < CC#CC([S-])/[NH+]=C(\F)OC
0.0, 18.3, 24.9, 35.1, 67.5

CCC/C(F)=C/P(C)C < CCC/C=C(\F)P(C)C < CCC/C(F)=C/CPC
0.0, 1.8, 5.0